Calculated start, saddle point and product (gas phase, no zero-point energy; machine-learned potential, ±0.016 eV)

O=C(S)NO → ONC(O)=S ([1,3] hydrogen shift)

8
reactant, positions in Å
O -0.74 0.11 -1.21
C -0.12 -0.34 -0.28
S -0.05 -2.06 0.16
N 0.68 0.44 0.51
O 0.54 1.81 0.29
H -1.06 -2.36 -0.66
H 0.70 0.24 1.50
H -0.12 1.83 -0.42

8
transition state, 1.34 eV above the reactant
O -0.80 -0.24 -1.06
C -0.09 -0.52 -0.03
S -0.14 -2.20 0.31
N 0.57 0.44 0.59
O 0.41 1.75 0.18
H -0.97 -1.57 -0.97
H 1.04 0.34 1.47
H -0.19 1.66 -0.58

8
product, 0.17 eV relative to the reactant
O -0.77 -0.27 -1.03
C -0.05 -0.67 0.05
S 0.05 -2.23 0.57
N 0.57 0.36 0.60
O 0.39 1.67 0.19
H -1.18 -1.07 -1.38
H 1.05 0.28 1.48
H -0.21 1.60 -0.57

Changing bonds at start, saddle and product (Å; atoms numbered as listed): S3–H6 1.34, 1.64, 2.58; O1–H6 2.56, 1.33, 0.96